Calculated barriers (gas phase, electronic energies; relative to separate molecules; ±0.6 kcal/mol)

Start: N=C=C1CC1Cl.O=C=CC(=S)Cl

| product | barrier (kcal/mol) | kind |
|---|---|---|
| N#C[C@@]1(S[C@@H](Cl)C=C=O)C[C@@H]1Cl | 20 | addition |
| N#C[C@@]1(C(=O)CC(=S)Cl)C[C@@H]1Cl | 21 | addition |
| N=C(S[C@@H](Cl)C=C=O)C1=C[C@@H]1Cl | 35 | addition |
| N#CC1=CC1.O=C(Cl)CC(=S)Cl | 40 |  |

Start: C[C@@H]1[Si@H](C)C[C@@]1(O)CCl

| product | barrier (kcal/mol) | kind |
|---|---|---|
| C[C@H]1C(=O)CC[Si@H]1C.Cl | 46 | loss of hydrogen chloride |
| C=C(CCl)[C@H](C)[Si@H](C)O | 49 |  |
| C/C=C(\O)CCl.C=[SiH]C | 62 | retro-[2+2] cycloaddition |
| CC[SiH](C)CC(=O)CCl | 77 |  |

Start: COC(=S)C[SiH2]O

| product | barrier (kcal/mol) | kind |
|---|---|---|
| C=C=S.CO[SiH2]O | 42 |  |
| CSC(=O)C[SiH2]O | 53 | [1,3] shift of a group |
| CO.[O-][SiH2]CC#[S+] | 61 | loss of methanol |
| CO[SiH](O)CC=S | 62 |  |
| CO/C(C)=[S+]/[SiH2][O-] | 73 |  |